Isomers by computed energy, kcal/mol (gas phase, electronic energies; best shapes found)

NC(F)CCC=S  0
NC(CF)CC=S  8 ± 1
NC(/C=C\S)CF  10 ± 1

---

CC(C)=C1C(=N)SC1=O  0
CC(C)=C(C#N)C(O)=S  2 ± 1
CC1(C)SC(O)=C1C#N  9 ± 1
CC1=C(C(O)=S)C(=N)C1  18 ± 1
C=C(C)C(=C=N)C(O)=S  24 ± 1
C=C(C)C1(C(O)=S)C=N1  45 ± 1

---

C[C@@H]1C[C@@H](Br)C=N1  0
C[C@H]1N=CC[C@@H]1Br  0
C[C@@H]1CC=N[C@H]1Br  0
[C-]#[N+][C@H](C)[C@H](C)Br  16 ± 1
C=CC(Br)CC=N  19 ± 1
Br[C@H]1CCN2C[C@H]12  20 ± 1

---

CC(=S)C[C@@H](C)[C@H](C)C=O  0
CCC(CC=O)CC(C)=S  0
CCC(O)C/C=C\C(C)=S  8 ± 1
CC(=S)C[C@H]1C[C@H](O)[C@H]1C  13 ± 1
C=C(S)C[C@H]1C[C@H](O)[C@H]1C  16 ± 1

---

CO[C@@H]1CSC[C@@H]1S  0
CO[C@]1(C)SC[C@@H]1S  9 ± 1
C=C(OC)C(S)CS  13 ± 1
COC(C)(C=S)SC  16 ± 1
C/[O+]=C(\C)C(S)C[S-]  55 ± 2

---

C/N=C(\F)C1(C)N=CCS1  0
C/N=C(\F)C1(C)NC=CS1  6 ± 1
C/N=C(F)/C(C)=N\C=C\S  19 ± 1
C/N=C(F)/C(C)=N\CC=S  24 ± 1
CN/C(F)=C(C)\N=C\C=S  28 ± 1

---

C[C@H]1C=NN2SCC[C@@H]12  0
C[C@H]1CN=N[C@H]1CC=S  9 ± 1
C[C@H]1CN=N[C@H]1/C=C\S  10 ± 1
C[C@H]1CNN2C(=S)C[C@@H]12  11 ± 1
C[C@H]1CNN2SC=C[C@@H]12  12 ± 1
C[C@H]1C=NN2[C@@H](S)C[C@@H]12  15 ± 1
C=CSN1CC(C)C=N1  18 ± 1

---

N#CC1=CCCOC1  0
C=C(C#N)CCC=O  1 ± 1
CC/C=C(/C#N)C=O  1 ± 1
C=C/C=C(/C#N)CO  11 ± 1
N=C=C1CO[C@H]2C[C@@H]12  41 ± 1

---

CC(=O)[C@H]1OC(=S)C[C@@H]1Br  0
CC(=O)[C@@H]1OC(=S)C[C@@H]1Br  0
C[C@H]1OC(=S)C[C@H](Br)C1=O  4 ± 1
CC1(O)C=C(Br)CC(=S)O1  8 ± 1
CC1(O)OC(=S)CC=C1Br  9 ± 1
C=C1OC(=S)C[C@H](Br)[C@H]1O  15 ± 1
C[C@]12OC(=S)C[C@H](Br)[C@H]1O2  17 ± 1
C[C@]12OC(S)=C[C@H](Br)[C@H]1O2  24 ± 1
C=C1O[C@@H]1[C@@H](Br)CC(=O)S  36 ± 1

---

CC(C)[C@H]1C[C@H](F)[C@H]2S[C@H]2N1  0
CC(C)[C@H]1CC(F)=C[C@@H](S)N1  2 ± 1
CC(C)[C@H]1CC(F)=C[C@@H]([S-])[NH2+]1  20 ± 1